Computed reactions and their energies (gas phase, electronic energies; relative to separate molecules; products apart, ions in contact; closed-shell steps only; machine-learned potential)

{"reactant": "CONC(=O)Br.O=COCBr", "reactions_kj_mol": [{"product": "CO/N=C(/Br)OC(O)OCBr", "reaction_energy": 56, "error": 3, "type": "addition"}, {"product": "CON(C(=O)Br)C(O)OCBr", "reaction_energy": -12, "error": 3, "type": "addition"}]}

* * *

{"reactant": "O=CC1OCCC=C1O", "reactions_kj_mol": [{"product": "O=C1[C@@H]2CCO[C@H]1[C@@H]2O", "reaction_energy": 56, "error": 2}, {"product": "O[C@H]1[C@H]2OCC=C[C@@]12O", "reaction_energy": 109, "error": 2}, {"product": "O=CC1OCCCC1=O", "reaction_energy": -23, "error": 2, "type": "[1,3] hydrogen shift"}, {"product": "C=O.OC1=COCC=C1", "reaction_energy": 137, "error": 2, "type": "loss of formaldehyde"}, {"product": "O/C=C1/OCCC=C1O", "reaction_energy": 14, "error": 2, "type": "[1,3] hydrogen shift"}, {"product": "C=C/C=C(/O)C(O)C=O", "reaction_energy": 40, "error": 2}]}

* * *

{"reactant": "COC[S+]1CC1OC(C)=O", "reactions_kj_mol": [{"product": "COC[S+]1CC1OC.[C-]#[O+]", "reaction_energy": 78, "error": 3, "type": "loss of carbon monoxide"}]}

* * *

{"reactant": "CCC(C)(N)N(C)O", "reactions_kj_mol": [{"product": "C=NC(C)(N)CC.O", "reaction_energy": -92, "error": 2, "type": "loss of water"}, {"product": "CCN(C)C(C)(N)O", "reaction_energy": -132, "error": 2}, {"product": "CCC(C)=N.CNO", "reaction_energy": 69, "error": 2}, {"product": "CCC(C)(N)NCO", "reaction_energy": -150, "error": 2}, {"product": "CCC(C)N.CN=O", "reaction_energy": 110, "error": 2}]}